[1,4] shift of a group, calculated (gas phase, no zero-point energy; closed-shell steps only; ±3 kJ/mol)

(reaction energy, barrier; kJ/mol)
S=C(Cl)[BH2-][N+]12CON1O2 → ClC1=[S+]N2OCN([BH2-]1)O2: -90, 67
C=C(Cl)SS[SiH](C)C → C[SiH](C)CC(Cl)=S=S: 67, 134
C/[O+]=C(\O)COC(F)(F)F → COC(O)(F)C[O+]=C(F)F: 143, 170
CNCC(C)(Br)SC → C[NH+](C)CC(C)([S-])Br: 54, 307
CS(=O)(=O)c1ccc(Br)s1 → CC1(Br)C=CC(S(=O)[O-])=[S+]1: 118, 400